Computed reactant, transition state and product (electronic energies, gas phase; machine-learned potential, ±0.5 kcal/mol)

[OH+]=CC1CCC1 → C1=CCC1.C=[OH+]

15
reactant, positions in Å
C 0.2 0.3 1.5
O 0.0 0.0 2.7
C -0.6 0.0 0.4
C -0.5 1.0 -0.8
C 0.4 -0.0 -1.6
C 0.4 -1.0 -0.4
H 1.2 0.9 1.4
H -0.8 -0.5 2.8
H -1.5 -0.4 0.7
H -0.0 1.9 -0.6
H -1.4 1.1 -1.3
H 0.0 -0.4 -2.5
H 1.4 0.3 -1.8
H 1.3 -1.3 0.0
H -0.2 -1.9 -0.6

15
transition state, 34.9 kcal/mol above the reactant
C 0.4 -0.0 1.2
O 0.2 -0.8 2.3
C -0.8 0.1 0.3
C -0.5 1.0 -0.9
C 0.4 -0.0 -1.5
C 0.1 -0.9 -0.3
H 1.0 0.9 1.2
H -0.5 -0.5 2.8
H -1.7 -0.1 0.8
H -0.1 2.0 -0.6
H -1.4 1.2 -1.5
H 0.1 -0.5 -2.4
H 1.5 0.2 -1.6
H 1.2 -0.7 0.6
H 0.1 -2.0 -0.2

15
product, +27.7 kcal/mol relative to the reactant
C 0.6 -0.1 1.2
O 0.3 -1.0 2.2
C -0.9 0.1 0.1
C -0.5 1.0 -1.0
C 0.4 -0.1 -1.5
C -0.1 -0.9 -0.4
H 0.5 1.0 1.4
H -0.2 -0.6 2.9
H -1.7 0.1 0.8
H -0.1 2.0 -0.7
H -1.4 1.3 -1.6
H 0.0 -0.5 -2.5
H 1.4 0.1 -1.6
H 1.6 -0.3 0.8
H 0.0 -2.0 -0.1

Bond lengths, start to saddle to product (Å; atoms in order): C1–C3 1.43, 1.55, 1.91; C6–H14 1.09, 1.52, 2.14; C1–H14 2.47, 1.18, 1.09


C=C(C)C1NC1=N → C=C(C)C=N.[C-]#[NH+] (retro-[2+1] cycloaddition)

15
reactant, positions in Å
C 1.1 -1.3 -0.4
C 0.7 -0.2 0.3
C 1.5 0.7 1.0
C -0.8 0.1 0.3
N -1.2 1.2 -0.7
C -1.6 -0.1 -0.9
N -2.4 -0.7 -1.7
H 0.5 -2.0 -0.9
H 2.2 -1.5 -0.4
H 1.4 1.7 0.6
H 1.3 0.7 2.1
H 2.6 0.4 0.9
H -1.3 0.1 1.2
H -1.9 1.9 -0.3
H -2.4 -1.7 -1.4

15
transition state, 40.8 kcal/mol above the reactant
C 1.2 -1.3 -0.3
C 0.7 -0.2 0.2
C 1.6 0.8 0.9
C -0.7 0.3 0.2
N -1.0 1.4 -0.5
C -1.6 -0.8 -0.7
N -2.6 -0.8 -1.5
H 0.5 -2.0 -0.8
H 2.2 -1.6 -0.2
H 1.6 1.8 0.4
H 1.3 1.0 1.9
H 2.6 0.5 1.0
H -1.2 0.1 1.2
H -1.9 1.8 -0.2
H -3.0 -1.6 -1.9

15
product, -1.5 kcal/mol relative to the reactant
C 1.2 -1.1 0.2
C 1.0 0.2 0.4
C 2.0 1.2 0.8
C -0.4 0.7 0.4
N -0.7 1.9 0.6
C -2.6 -2.0 -1.3
N -3.3 -2.3 -2.1
H 0.4 -1.7 -0.1
H 2.2 -1.5 0.2
H 2.1 2.0 0.0
H 1.8 1.7 1.7
H 3.0 0.7 0.8
H -1.2 -0.0 0.1
H -1.7 2.1 0.5
H -4.0 -2.5 -2.8

Bond lengths, start to saddle to product (Å; atoms in order): C4–C6 1.46, 1.69, 3.82; N5–C6 1.38, 2.35, 4.75


C=NC1=CCC=C1Cl → C=NC1=C(Cl)C=CC1 ([1,5] hydrogen shift)

14
reactant, positions in Å
C 2.5 -0.8 -0.2
N 1.8 -0.3 0.7
C 0.4 0.0 0.4
C -0.2 1.2 0.7
C -1.6 1.1 0.3
C -1.7 -0.3 -0.3
C -0.5 -0.9 -0.3
Cl -0.2 -2.5 -0.8
H 2.1 -1.0 -1.2
H 3.5 -1.0 -0.0
H 0.2 2.0 1.3
H -1.9 1.9 -0.4
H -2.3 1.2 1.1
H -2.6 -0.7 -0.8

14
transition state, 29.3 kcal/mol above the reactant
C 2.4 -1.0 0.1
N 1.6 -0.3 0.8
C 0.4 0.0 0.3
C -0.3 1.2 0.6
C -1.6 1.2 -0.0
C -1.7 -0.1 -0.6
C -0.5 -0.8 -0.4
Cl -0.3 -2.4 -0.9
H 2.2 -1.3 -0.9
H 3.4 -1.2 0.5
H 0.2 2.1 1.0
H -2.3 2.0 -0.1
H -1.4 1.0 1.3
H -2.6 -0.5 -1.1

14
product, -1.5 kcal/mol relative to the reactant
C 2.4 -1.0 0.3
N 1.4 -0.5 1.0
C 0.3 -0.1 0.3
C -0.4 1.2 0.7
C -1.7 1.1 -0.1
C -1.8 -0.0 -0.8
C -0.6 -0.8 -0.5
Cl -0.3 -2.4 -1.1
H 2.3 -1.2 -0.8
H 3.3 -1.3 0.8
H 0.2 2.1 0.4
H -2.4 1.9 -0.1
H -0.6 1.3 1.8
H -2.6 -0.4 -1.4

Bond lengths, start to saddle to product (Å; atoms in order): C5–H13 1.09, 1.30, 2.16; C4–H13 2.15, 1.32, 1.09